[1,2] hydrogen shift, calculated (electronic energies, gas phase; closed-shell steps only; machine-learned potential, ±0.6 kcal/mol)

reaction energy in kcal/mol
FC(F)c1cc[nH]n1 | FC(F)C1=N[NH2+][C-]=C1 | +72.9
FC(F)(F)c1ccn[nH]1 | FC(F)(F)c1c[c-][nH+][nH]1 | +51.2
C=NN(BC)CCF | [CH]NN(BC)CCF | +39.0
C[Si](C)(C)c1cc[nH]n1 | C[Si](C)(C)C1=N[NH2+][C-]=C1 | +70.1
O=C(F)C1=CCNC1 | [O-]/C(F)=C1/CC=[NH+]C1 | +35.5
OCc1cc[nH]n1 | OCC1=N[NH2+][C-]=C1 | +68.9
Oc1cc[nH]n1 | OC1=N[NH2+][C-]=C1 | +64.2
CC(C)(C)c1cc[nH]n1 | CC(C)(C)C1=N[NH2+][C-]=C1 | +68.1
OB(O)c1cc[nH]n1 | OB(O)C1=N[NH2+][C-]=C1 | +73.1
O=C1[C@@H](F)N2N[C@@H]12 | [O-]C1=C2[NH2+]N2C1F | +48.0
O=Cc1cc[nH]n1 | O=CC1=N[NH2+][C-]=C1 | +75.4
CC(=O)c1cc[nH]n1 | CC(=O)C1=N[NH2+][C-]=C1 | +74.7
OCCc1cc[nH]n1 | OCCC1=N[NH2+][C-]=C1 | +69.0
C=C(C)c1ccn[nH]1 | C=C(C)c1c[c-][nH+][nH]1 | +50.5
CCc1cc[nH]n1 | CCC1=NN[C]C1 | +48.2
O=C(O)Cc1ccn[nH]1 | O=C(O)Cc1c[c-][nH+][nH]1 | +48.3